Computed reactions and their energies (gas phase, no zero-point energy; products apart; closed-shell steps only; ±0.6 kcal/mol)

Reactions of C/N=C(\S)[C@H](CSC)[C@@H](O)F
→ C/N=C(\S)C(C=O)CSC.F: energy change 13 kcal/mol
→ C=NC(=S)[C@H](CSC)[C@@H](O)F.[H][H]: energy change 35 kcal/mol
→ C/N=C(S)/C(=C/O)CSC.F: energy change 14 kcal/mol
→ CN/C(S)=C(/CSC)C(O)F: energy change 7 kcal/mol
→ CN=C=S.CSCCC(O)F: energy change 6 kcal/mol
→ C/N=C(\S)CCSC.O=CF: energy change 9 kcal/mol

* * *

Reactions of CCC(N)CCCN
→ CC/C=C/CCN.N: energy change 13 kcal/mol
→ C=CCC(N)CC.N: energy change 14 kcal/mol
→ C/C=C/CCCN.N: energy change 14 kcal/mol
→ CCC=N.CCCN: energy change 17 kcal/mol
→ C=N.CCC(N)CC: energy change 21 kcal/mol
→ CC.N/C=C/CCN: energy change 18 kcal/mol
→ CC[C@H](N)C[C@@H](C)N: energy change -4 kcal/mol